Computed reactions, easiest found (gas phase, electronic energies; products apart; machine-learned potential)

{
 "reactant": "CC(=N)[C@H](S)C1=N[C@@H](C)N1",
 "reactions_kj_mol": [
  {
   "product": "C/C=N/C(=N)C(S)C(C)=N",
   "barrier": 106,
   "reaction_energy": -43,
   "error": 3,
   "type": "ring opening"
  },
  {
   "product": "C/C=N\\C(=N)C(S)C(C)=N",
   "barrier": 135,
   "reaction_energy": -38,
   "error": 3,
   "type": "ring opening"
  },
  {
   "product": "CC#N.CC1NC(=CS)N1",
   "barrier": 150,
   "reaction_energy": 49,
   "error": 3
  },
  {
   "product": "CC(=N)C(S)C#N.CC=N",
   "barrier": 229,
   "reaction_energy": 14,
   "error": 9,
   "type": "retro-[2+2] cycloaddition"
  },
  {
   "product": "C/C([NH-])=C(/S)C1=NC(C)[NH2+]1",
   "barrier": 296,
   "reaction_energy": 120,
   "error": 3,
   "type": "[1,3] hydrogen shift"
  }
 ]
}